Calculated start, saddle point and product (gas phase, no zero-point energy; machine-learned potential, ±0.02 eV)

B[C@@]1(F)C[C@@H]1O → B=C(F)CCO

Start (Å)
B 0.1 -1.0 1.5
C 0.5 -0.2 0.3
F 1.7 0.5 0.2
C -0.1 -0.5 -1.1
C -0.7 0.6 -0.4
O -0.4 1.9 -0.7
H 0.8 -0.9 2.5
H -0.9 -1.6 1.5
H 0.6 -0.3 -1.9
H -0.6 -1.5 -1.2
H -1.7 0.5 0.0
H 0.5 2.0 -0.7

Saddle point (Å), 1.52 eV above the start
B 0.4 -0.3 1.3
C 1.0 -0.7 0.1
F 2.3 -0.7 -0.2
C 0.0 -0.5 -1.0
C -0.9 0.2 -0.1
O -0.9 1.6 -0.1
H 0.6 0.1 2.4
H -0.8 -0.7 1.2
H 0.4 0.2 -1.8
H -0.3 -1.4 -1.5
H -1.9 -0.1 -0.1
H 0.0 1.9 -0.1

Product (Å), 0.93 eV from the start
B 1.1 -0.3 1.5
C 1.2 -0.5 0.1
F 2.4 -0.8 -0.5
C 0.0 -0.5 -0.8
C -1.2 0.2 -0.2
O -1.0 1.6 -0.1
H 1.0 -0.1 2.7
H -1.4 -0.2 0.8
H 0.3 0.0 -1.7
H -0.3 -1.5 -1.1
H -2.1 0.1 -0.8
H -0.1 1.8 0.3

Changing bonds at start, saddle and product (Å; atoms numbered as listed): B1–H8 1.19, 1.23, 2.62; C2–C5 1.56, 2.16, 2.49; C5–H8 2.90, 1.60, 1.10